Loss of chloromethane, calculated (gas phase, no zero-point energy; products apart; closed-shell steps only; ±0.6 kcal/mol)

barrier, reaction energy in kcal/mol
CNC(C)(CO)CCl | C/N=C(\C)CO.CCl | 100.6 | 14.7
CN(C)/C(Cl)=N\CCl | C=N/C(Cl)=N/C.CCl | 48.4 | 14.6
CNC(C)(CO)CCl | C/N=C(/C)CO.CCl | 103.3 | 20.8
CCC#CC(O)CCl | CCC#CC=O.CCl | 95.7 | 15.8
CNC(C)(CO)CCl | CCl.CN/C(C)=C\O | 77.3 | 20.5